Lowest calculated barriers found (electronic energies, gas phase; reactants and products apart; closed-shell steps only; ±0.7 kcal/mol)

Reactions of C/C=C(/NCON)PN

| product | barrier (kcal/mol) | reaction energy (kcal/mol) | kind |
|---|---|---|---|
| C/C=C(/[NH2+]CON)[P-]N | 53 | 33 | [1,3] hydrogen shift |
| CC/C(NCON)=P/N | 64 | -5 |  |
| CC/C(=N/CON)PN | 66 | -1 | [1,3] hydrogen shift |

Reactions of C=N/N=C1\CO1.O=C(Cl)C(O)Br

| product | barrier (kcal/mol) | reaction energy (kcal/mol) | kind |
|---|---|---|---|
| C=[N+]1[N-][C@]2(CO2)O[C@@]1(Cl)[C@H](O)Br | 12 | -5 | [3+2] cycloaddition |

Reactions of N#CC(N)CC(N)=O

| product | barrier (kcal/mol) | reaction energy (kcal/mol) | kind |
|---|---|---|---|
| N#CC(N)CC(=N)O | 47 | 14 | [1,3] hydrogen shift |
| C=C(N)O.N#CC=N | 52 | 48 |  |
| N.N#CC1CC(=O)N1 | 67 | 26 | loss of ammonia |
| N.N#CC(N)C=C=O | 82 | 41 | loss of ammonia |
| N=C1CC(N)C(=N)O1 | 83 | 14 |  |
| CC(N)C#N.N=C=O | 89 | 16 | loss of isocyanic acid |
| NC1=C=NC(N)(O)C1 | 93 | 74 |  |
| CC(N)=O.N#CC=N | 111 | 24 |  |

Reactions of CC(=O)CPBr.O=CC1OCS1

| product | barrier (kcal/mol) | reaction energy (kcal/mol) | kind |
|---|---|---|---|
| C/C(=C/PBr)O[C@H](O)[C@@H]1OCS1 | 27 | -5 | addition |
| CC(O)(CPBr)O/C=C1/OCS1 | 33 | -4 | addition |

Reactions of CP(C)CC(N)(C#N)CN

| product | barrier (kcal/mol) | reaction energy (kcal/mol) | kind |
|---|---|---|---|
| C=N.CP(C)CC(N)=C=N | 61 | 52 |  |
| CP(C)[CH-]C([NH3+])(C#N)CN | 67 | 53 | [1,3] hydrogen shift |
| CP1CC(=N)C(N)(CN)C1 | 92 | -3 |  |
| CN.CP(C)CC(=N)C#N | 103 | 23 | loss of methylamine |
| CP(C)C.N#CC(=N)CN | 108 | 20 |  |

Reactions of C[Si](C)(C)CC(N)(C#N)CN

| product | barrier (kcal/mol) | reaction energy (kcal/mol) | kind |
|---|---|---|---|
| C.C[Si]1(C)[CH-]C(N)(C#N)C[NH2+]1 | 79 | 43 | loss of methane |
| C[Si]1(C)CC(=N)C(N)(CN)C1 | 91 | -2 |  |
| CN.C[Si](C)(C)CC(=N)C#N | 101 | 19 | loss of methylamine |